Computed reactions, easiest found (gas phase, no zero-point energy; reactants and products apart; closed-shell steps only)

From FN1N2NN12.[O-]/C(Br)=C1/C2O[S+]12
  Br.[O-]/C(=C1/C2O[S+]12)N1N2N(F)N12   ΔE = 14 ± 4 kJ/mol, barrier 121 ± 4 kJ/mol

---

From SCCS
  CC=S.S   ΔE = 76 ± 1 kJ/mol, barrier 299 ± 1 kJ/mol
  C=CS.S   ΔE = 87 ± 1 kJ/mol, barrier 311 ± 1 kJ/mol
  S=CCS.[H][H]   ΔE = 145 ± 1 kJ/mol, barrier 351 ± 1 kJ/mol
  C=S.CS   ΔE = 115 ± 1 kJ/mol, barrier 353 ± 1 kJ/mol
  C=C.SS   ΔE = 92 ± 1 kJ/mol, barrier 363 ± 8 kJ/mol

---

From C=C1CC1CN.NC#CN=S
  NC[C@@H]1C[C@]12C[C@@]2(N)C#[N+][S-]   ΔE = -220 ± 3 kJ/mol, barrier 6 ± 3 kJ/mol

---

From C=C(C)S[C@@H](N)O[C@H](N)Cl
  C=C(C)SC(N)OC=N.Cl   ΔE = 50 ± 3 kJ/mol, barrier 63 ± 3 kJ/mol
  CC(C)=S.N=COC(N)Cl   ΔE = 37 ± 3 kJ/mol, barrier 142 ± 3 kJ/mol
  C/C=C\S[C@@H](N)O[C@H](N)Cl   ΔE = -1 ± 3 kJ/mol, barrier 454 ± 3 kJ/mol

---

From NN[C@@H]1C=N[C@H](O)CC1
  N=CC(CCC=O)NN   ΔE = 41 ± 3 kJ/mol, barrier 182 ± 3 kJ/mol
  C=C.NN/C=C/N=C/O   ΔE = 140 ± 3 kJ/mol, barrier 237 ± 3 kJ/mol
  N.N=C1C=NC(O)CC1   ΔE = -72 ± 3 kJ/mol, barrier 255 ± 3 kJ/mol
  NN1[C@@H]2N[C@H](O)CC[C@@H]21   ΔE = 48 ± 3 kJ/mol, barrier 279 ± 3 kJ/mol
  NNC1C=NC=CC1.O   ΔE = 64 ± 3 kJ/mol, barrier 306 ± 3 kJ/mol

---

From O=CC[C@@H]1P[C@H]1S
  O=CCC(P)C=S   ΔE = 12 ± 2 kJ/mol, barrier 196 ± 2 kJ/mol
  O=CCC=[PH]=CS   ΔE = 159 ± 2 kJ/mol, barrier 250 ± 9 kJ/mol
  O[C@H]1C[C@@H]2P[C@H]2S1   ΔE = 125 ± 2 kJ/mol, barrier 272 ± 9 kJ/mol
  O[C@@H]1C[C@H]2[C@H](S)P12   ΔE = 23 ± 2 kJ/mol, barrier 275 ± 2 kJ/mol
  O=CCCPC=S   ΔE = 1 ± 2 kJ/mol, barrier 277 ± 2 kJ/mol
  O/C=C/[C@@H]1P[C@H]1S   ΔE = 36 ± 2 kJ/mol, barrier 292 ± 2 kJ/mol
  S[C@H]1[C@@H]2CCOP12   ΔE = -71 ± 2 kJ/mol, barrier 310 ± 3 kJ/mol